Calculated reaction energies (gas phase, electronic energies; relative to separate molecules; ±3 kJ/mol)

**FC1(Cl)C=C1.O=C=C1CNN1**
  O=C(C1=NNC1)[C@H]1C[C@]1(F)Cl   ΔE = -295 kJ/mol  (addition)